Calculated relative energies of isomers, eV (gas phase, electronic energies; best shapes found)

isomer,energy
C[C@H]1BO[C@H](C)C1=N,0.00
CC1=C(N)C(C)BO1,0.15 ± 0.02
C=C=C(N)C(C)BO,1.17 ± 0.02
BO/C(C)=C(/N)C=C,1.29 ± 0.03

isomer,energy
CN(C(=O)F)C(C)(O)O,0.00
CC(O)(O)NCC(=O)F,0.32 ± 0.03
CC(O)(O)N1CC1(O)F,1.68 ± 0.03

isomer,energy
C/C=C/C1=CC(C)=CC1,0.00
CC1=CCC2=C[C@H](C)[C@@H]12,1.21 ± 0.02
C=C1[C@@H]2C[C@@]23C[C@H](C)[C@@H]13,2.34 ± 0.02
CC1=C[C@]23C[C@H]2[C@@H](C)[C@H]13,2.53 ± 0.02

isomer,energy
CC(=O)N/N=C(\CN)OCCl,0.00
C/C(O)=N\N=C(/CN)OCCl,0.31 ± 0.03
C/C([O-])=N/[NH+]=C(\CN)OCCl,0.69 ± 0.03
C=C1NNC(CN)(OCCl)O1,0.80 ± 0.03
C=C(O)N/N=C(\CN)OCCl,1.03 ± 0.03

isomer,energy
O=Nc1nc(=S)s[nH]1,0.00
N=C(N=O)N=C1SS1,0.77 ± 0.02
N1=C(N=C2SS2)NO1,1.94 ± 0.02

isomer,energy
C=CC1=C(C=O)SCC1,0.00
C/C=C1\CCSC1=C=O,0.34 ± 0.03
CC1C(=O)C2=C1CCS2,0.50 ± 0.03
CCC(=C=C=O)CC=S,1.50 ± 0.03

isomer,energy
CCC1=[NH+]SC(C#N)=C([O-])C1,0.00
CC[C@]12C[C@](C#N)(SN1)C2=O,0.25 ± 0.03
CCC1=C([O-])CC(C#N)=[S+]N1,0.51 ± 0.03
CC[C@]12C[C@]3(C#N)SN1[C@]23O,1.50 ± 0.03

isomer,energy
C=CCC(/C=N\N)CO,0.00
C=CC[C@H]1CO[C@@H]1NN,0.58 ± 0.03
C=CCC(/C=[NH+]\[NH-])CO,0.88 ± 0.03

isomer,energy
N=CCC(=O)F,0.00
N=CC(F)C=O,0.99 ± 0.02
N=C[C@H]1O[C@H]1F,1.57 ± 0.02
FC1C=CNO1,2.06 ± 0.02
FC1C=CON1,2.11 ± 0.02
[O-]/[NH+]=C\C=C\F,2.52 ± 0.02

isomer,energy
ClC1=C[C@H]2CC[C@H](C2)O1,0.00
CCC1C=COC(Cl)=C1,0.54 ± 0.03
CCC1=C[C@]2(Cl)O[C@@H]2C1,0.90 ± 0.03